Computed reactions, easiest found (gas phase, electronic energies; products apart; closed-shell steps only)

reaction, barrier, reaction energy (kJ/mol)
COC(CC(N)=O)OC -> COC(CC(=N)O)OC | 197 ± 3 | 55 ± 3
COC(CC(N)=O)OC -> COC(/C=C(\N)O)OC | 271 ± 3 | 99 ± 3
COC(CC(N)=O)OC -> COC(/C=C(/N)O)OC | 298 ± 3 | 107 ± 3
COC(CC(N)=O)OC -> CO[C@@H]1C[C@@](N)(O)CO1 | 342 ± 3 | 27 ± 3
COC(CC(N)=O)OC -> COC(C=C=O)OC.N | 343 ± 3 | 169 ± 3
COC(CC(N)=O)OC -> COC1CC(=O)CO1.N | 349 ± 3 | 59 ± 3
COC(CC(N)=O)OC -> COC(C)OC.N=C=O | 367 ± 3 | 67 ± 3
COC(CC(N)=O)OC -> C.COC(=O)CC(N)=O | 465 ± 3 | -82 ± 3
C=CC(Cc1ccc(F)cc1)(OC)OC -> COC1(OC)CC2=C[C@@H]3C[C@H]1[C@H]2C=C3F | 245 ± 5 | 111 ± 5
COC(CO)(CC(=O)O)OC -> CO.CO/C(=C\C(=O)O)CO | 260 ± 2 | 91 ± 2
COC(CO)(CC(=O)O)OC -> COC(C)(CO)OC.O=C=O | 336 ± 2 | -32 ± 2
COC(CO)(CC(=O)O)OC -> COC(CO)(CC=O)OCO | 415 ± 2 | 90 ± 2
COC(CO)(CC(=O)O)OC -> C=O.COC(CC(=O)O)OC | 422 ± 2 | 85 ± 2
COC(CO)(CC(=O)O)OC -> COC(CO)(CO)OC.[C-]#[O+] | 488 ± 2 | 115 ± 2
COC(CO)(CC(=O)O)OC -> COC1(OC)COC1.O[C]O | 511 ± 2 | 339 ± 2
COC(CO)(OC)C1CC1 -> CO.CO/C(=C\O)C1CC1 | 295 ± 2 | 85 ± 2
COC(CO)(OC)C1CC1 -> C/C=C/C(CO)(OC)OC | 307 ± 9 | -13 ± 2
COC(CO)(OC)C1CC1 -> C=CCC(CO)(OC)OC | 314 ± 9 | -18 ± 2
COC(CO)(OC)C1CC1 -> COC.O=C(CO)C1CC1 | 334 ± 2 | 20 ± 2
COC(CO)(OC)C1CC1 -> CO[C@@](O)(CO)[C@@H]1C[C@@H]1C | 498 ± 2 | -36 ± 2